Calculated reactions, lowest barriers found (electronic energies, gas phase; relative to separate molecules; closed-shell steps only; from a machine-learned potential, ±0.02 eV)

Reactions of NCP.N[C@H]1C2=C[C@@H]21

| product | reaction energy (eV) | barrier (eV) |
|---|---|---|
| NCP[C@@H]1C=C[C@H]1N | -3.03 | 0.34 |

---

Reactions of C=C1NCCC=C1Cl

| product | reaction energy (eV) | barrier (eV) |
|---|---|---|
| C=C1[NH2+]CC=C[C-]1Cl | 1.98 | 2.77 |
| CC1=C(Cl)C=CCN1 | -0.03 | 2.93 |
| C[C-]1[NH+]=CCC=C1Cl | 0.96 | 3.63 |
| C=CC(Cl)C(=C)N=C | 1.06 | 3.66 |
| ClC1=C2CC1CCN2 | 2.64 | 3.73 |